Computed reactions, easiest found (gas phase, no zero-point energy; relative to separate molecules; from a machine-learned potential, ±4 kJ/mol)

COC1=CSC1.Cc1cc(F)n[nH]1

| product | barrier (kJ/mol) | reaction energy (kJ/mol) |
|---|---|---|
| COC1(C2(F)C=C(C)N=N2)CSC1 | 157 | 21 |
| C=C1NN=C(F)[C@@H]1[C@H]1SC[C@@H]1OC | 200 | 2 |
| COC1=CS[C@@H]1[C@@]1(C)CC(F)=NN1 | 213 | -12 |
| COC1=CS[C@@H]1[C@H]1C(F)=NN[C@@H]1C | 223 | 8 |